Calculated relative energies of isomers, kcal/mol (electronic energies, gas phase; best shapes found; from a machine-learned potential, ±0.6 kcal/mol)

| isomer | energy |
|---|---|
| O=C1COCC=C1Br | 0.0 |
| OC1=C(Br)C=COC1 | 3.2 |
| C=C(O)/C(Br)=C\C=O | 8.0 |
| OC1=COCC=C1Br | 10.3 |
| OC1=C(Br)CC=[O+][CH-]1 | 40.7 |

| isomer | energy |
|---|---|
| C=C(C)CPC(=N)CN | 0.0 |
| C=C(C)CPC(N)C=N | 1.5 |
| C=C(C)CP/C(N)=C\N | 2.8 |
| C=C(C)CP[C@@H]1N[C@@H]1N | 15.6 |